Calculated barriers (gas phase, no zero-point energy; closed-shell steps only)

**C=C(O)C/C(N)=C(/Cl)C(C)=N**
  C=C([O-])CC(=[NH2+])C(Cl)C(C)=N   barrier 39.5 ± 0.8 kcal/mol
  C=C(O)/C=C(N)\C(Cl)=C(\C)N   barrier 49.5 ± 0.8 kcal/mol
  CC(=N)/C(Cl)=C(/N)CC(C)=O   barrier 65.3 ± 0.8 kcal/mol
  C=C(O)C/C(N)=C/Cl.CC#N   barrier 81.5 ± 2.2 kcal/mol
  CC1=NCC(O)CC(N)=C1Cl   barrier 114.9 ± 0.8 kcal/mol

* * *

**CC(CCC#N)N=[N+]=[N-]**
  CC(=N)CCC#N.N#N   barrier 40.6 ± 2.1 kcal/mol
  C/C=N/CCC#N.N#N   barrier 43.4 ± 2.1 kcal/mol
  C=CCCC#N.[N-]=[N+]=N   barrier 46.2 ± 0.6 kcal/mol
  C/C=C\CC#N.[N-]=[N+]=N   barrier 49.2 ± 0.6 kcal/mol
  C/C=N/N=N\CCC#N   barrier 75.5 ± 0.6 kcal/mol

* * *

**O[C@@]12CN[C@@H]1C2**
  C=C(O)CC=N   barrier 44.5 ± 0.4 kcal/mol
  CC1NCC1=O   barrier 67.1 ± 0.4 kcal/mol
  O[C@]12[CH-][C@H]1[NH2+]C2   barrier 70.2 ± 0.4 kcal/mol
  CNC1CC1=O   barrier 84.9 ± 0.4 kcal/mol

* * *

**C1S[C@@H]2CO[C@H]1O2**
  OC1CSC=CO1   barrier 57.9 ± 0.5 kcal/mol
  O=CCOC1CS1   barrier 58.4 ± 0.5 kcal/mol
  SCC1OC=CO1   barrier 61.8 ± 0.5 kcal/mol
  OCC1OC=CS1   barrier 67.0 ± 0.5 kcal/mol
  [S-]CC1OCC=[O+]1   barrier 69.1 ± 2.1 kcal/mol
  O=CCSC1CO1   barrier 78.2 ± 0.5 kcal/mol
  S=CCOC1CO1   barrier 81.0 ± 0.5 kcal/mol
  C1O[C@H]2CO[C@@H]1S2   barrier 96.5 ± 0.5 kcal/mol